Computed reactions and barriers (gas phase, electronic energies; products apart; closed-shell steps only; from a machine-learned potential)

OCC1C=C[CH+]C([CH2:1][C:2]#[N:3])=C1 → OC[C@@H]1C=C[CH+]C([C@H:1]2[CH:2]=[N:3]2)=C1 (rearrangement): broken C1–H4; formed C1–N3, C2–H4; barrier 79.1 ± 2.1 kcal/mol, ΔE 34.9 ± 0.8 kcal/mol

C=C(C)[C:1](CP(C)N)([CH3:2])[Cl:3] → C=C(C)[C:1](CP(C)N)=[CH2:2].[ClH:3] (loss of hydrogen chloride): broken C1–Cl3, C2–H4; formed Cl3–H4; barrier 52.2 ± 0.7 kcal/mol, ΔE 15.2 ± 0.7 kcal/mol

C=C(C)C(C)(Cl)[CH2:1][P:2](C)[NH2:3] → C=C(C)C(C)(Cl)[CH3:1].C[P:2]=[NH:3] (fragmentation): broken C1–P2, N3–H4; formed C1–H4; barrier 86.8 ± 0.7 kcal/mol, ΔE 28.7 ± 0.7 kcal/mol

CC(Cl)(CP(N)[CH3:3])[C:2](C)=[CH2:1] → CC1(Cl)CP(N)[CH2:3][C:2]1(C)[CH3:1] (rearrangement): broken C3–H4; formed C1–H4, C2–C3; barrier 88.8 ± 0.7 kcal/mol, ΔE -20.3 ± 0.7 kcal/mol